Isomers, calculated energies in kJ/mol (electronic energies, gas phase; best shapes found; from a machine-learned potential, ±3 kJ/mol)

isomer,energy
COC1NC(=O)OCO1,0
COC1N=C(O)OCO1,50
COC(N=C=O)OCO,61

---

isomer,energy
CC1CCSCC(=O)O1,0
CC(=O)OC(C)CC=S,34
C[C@@H]1C=CSC[C@@H](O)O1,85
C=C(O)OC(C)CC=S,147